Isomers, calculated energies in kcal/mol (gas phase, no zero-point energy; best shapes found; from a machine-learned potential, ±0.5 kcal/mol)

CSC(=N)C(O)S  0.0
CS/C(=C/S)NO  43.5
CSC1(CS)NO1  45.5

C/C=N/C(=N)N  0.0
C/C=N\C(=N)N  2.3
CC1NC(=N)N1  10.7
CC1N=C(N)N1  11.5
CC1N=C([NH-])[NH2+]1  40.0

N[C@@H]1CC[C@H](O)O1  0.0
N[C@@H]1CC[C@@H](O)O1  0.9
N[C@@H]1C[C@H](O)CO1  8.5
NC(O)C/C=C/O  16.1
N=CCC(O)CO  16.2
N[C@@H]1C[C@@H](CO)O1  23.9

CC1(C)C[C@@](C)(Br)[C@H](C=N)O1  0.0
CC(C)(O)CC(C)(Br)C=C=N  18.6
CC(C)(O)C[C@@](C)(Br)[C@H]1C=N1  35.1

O[C@@H](F)[C@@](O)(P)Br  0.0
O[C@H](Br)[C@@](O)(F)P  4.0
OC(O)(P)C(F)Br  6.2

CC(=S)C1C=C([SiH3])CC1  0.0
C=C(/C=C(\C)[SiH3])C(C)=S  14.9
C=C([SiH3])/C=C(\C)C(C)=S  15.7
C=C1[SiH2]C1/C(C)=C(/C)S  36.0